Computed reactant, transition state and product (gas phase, electronic energies; from a machine-learned potential, ±3 kJ/mol)

C=C1C=C(Br)C(C)(Br)C1 → Br.C=C1C=C(C)C(Br)=C1 (loss of hydrogen bromide)

Start (Å)
C 2.782 -0.019 -0.044
C 1.458 0.123 -0.155
C 0.760 1.117 -0.957
C -0.554 0.851 -0.973
Br -1.845 1.833 -1.900
C -0.915 -0.384 -0.202
C -2.128 -0.267 0.693
Br -1.297 -1.808 -1.534
C 0.398 -0.708 0.533
H 3.212 -0.803 0.563
H 3.458 0.648 -0.559
H 1.241 1.928 -1.483
H -1.960 0.535 1.415
H -2.291 -1.199 1.230
H -3.018 -0.035 0.114
H 0.621 -1.770 0.543
H 0.293 -0.367 1.565

Saddle point (Å), 160 kJ/mol above the start
C 2.778 0.054 0.028
C 1.447 0.192 -0.110
C 0.790 1.068 -1.044
C -0.565 0.983 -0.862
Br -1.851 1.894 -1.847
C -0.861 0.072 0.185
C -2.187 -0.199 0.760
Br -0.812 -2.379 -1.628
C 0.375 -0.553 0.603
H 3.196 -0.658 0.724
H 3.460 0.655 -0.556
H 1.289 1.658 -1.796
H -2.364 0.522 1.566
H -2.221 -1.203 1.175
H -2.969 -0.079 0.016
H 0.216 -1.535 -0.016
H 0.496 -0.815 1.649

Product (Å), 51 kJ/mol from the start
C 2.763 -0.044 0.029
C 1.454 0.239 -0.047
C 0.813 1.167 -0.982
C -0.509 1.131 -0.716
Br -1.846 2.100 -1.588
C -0.800 0.190 0.385
C -2.168 -0.103 0.891
Br -0.511 -2.726 -1.965
C 0.386 -0.335 0.776
H 3.136 -0.753 0.755
H 3.478 0.426 -0.632
H 1.316 1.751 -1.734
H -2.657 0.807 1.236
H -2.132 -0.818 1.710
H -2.786 -0.517 0.093
H -0.259 -1.782 -0.926
H 0.540 -1.056 1.564

Changing bonds at start, saddle and product (Å; atoms numbered as listed): C6–Br8 1.99, 3.05, 3.76; C9–H16 1.09, 1.17, 2.33; Br8–H16 2.83, 2.09, 1.43